Loss of methylamine, calculated reaction energy (gas phase, electronic energies; products apart; closed-shell steps only; ±0.6 kcal/mol)

(reaction energy; kcal/mol)
CN[SiH2][C@@H](C)[C@@H](O)NC>>CN.CN[SiH2]C(C)C=O  14
CNC(O)(Br)CP>>CN.O=C(Br)CP  9
CN[SiH2][C@@H](C)[C@@H](O)NC>>CN.CN[SiH2]/C(C)=C\O  17
CN[C@@H](C)[C@](C)(Br)[C@H](C)O>>C=C[C@](C)(Br)[C@H](C)O.CN  22
CC#CC(C)(CC)NC>>C=C(C#CC)CC.CN  17
CO[C@@H](N)[C@H](C)N>>CC(N)C=O.CN  12